Isomers, calculated energies in kcal/mol (gas phase, electronic energies; best shapes found)

CC(=O)OC(=N)CC#N  0
CC(=O)O[C@H]1N[C@H]1C#N  23 ± 2
CC(=O)OC1C=C=NN1  92 ± 2

CC1=COCC(O)/C1=C\Cl  0
CC1=COC[C@H]2O[C@@]12CCl  15 ± 1
CC(=C/OCC=O)/C=C/Cl  17 ± 1
CC(=C=CCl)COCC=O  36 ± 1

C[C@]1(Cl)C[C@H]2C[C@@H]1C2=O  0
C=CCC(C)(Cl)C=C=O  10 ± 1
C=CC(C)(Cl)CC=C=O  11 ± 1
C=C(Cl)CC1CC=C1O  24 ± 1

C[C@H]1NCO[C@H](C)C1=O  0
CC1=C(O)C(C)OCN1  5 ± 1
CC1=C(O)C(C)NCO1  6 ± 1
C=N[C@H](C)C(=O)[C@@H](C)O  8 ± 1
C/C=C(/O)C(C)OC=N  9 ± 1
C=CC(=O)C(C)OCN  14 ± 1
C[C@H]1OCN2[C@H](C)[C@@]12O  16 ± 1